Loss of formaldehyde: 8 computed examples (gas phase, no zero-point energy; products apart; closed-shell steps only; from a machine-learned potential)

barrier, reaction energy in kJ/mol
O=C(OCO)OCc1ccc(Cl)cc1 → C=O.O=C(O)OCc1ccc(Cl)cc1: 104 ± 4, 70 ± 4
COC(C#N)OCO → C=O.COC(O)C#N: 215 ± 2, 60 ± 2
O=C(OC[SiH3])OC[N+](=O)[O-] → C=O.O=NOC(=O)OC[SiH3]: 220 ± 3, 86 ± 3
O=CCOC(=O)OC[N+](=O)[O-] → C=O.O=CCOC(=O)ON=O: 234 ± 3, 84 ± 3
NC(=O)COC(=O)OCCl → C=O.NC(=O)COC(=O)Cl: 255 ± 3, 103 ± 3
COC(=O)OCF → C=O.COC(=O)F: 276 ± 2, 83 ± 2
CC(CCO)C(C)(C)CO → C=O.CC(C)C(C)CCO: 391 ± 2, 79 ± 2
COC(=O)OCc1ccc(N)cc1 → C=O.Nc1ccc(CO[C]O)cc1: 450 ± 4, 295 ± 4